Lowest calculated barriers found (electronic energies, gas phase; ±0.7 kcal/mol)

reactant: C=C=C1NCC(OC)N1C
product: C=CC1=NCC(OC)N1C
reaction energy: -27.0 kcal/mol
barrier: 43.5 kcal/mol

reactant: C=C=C1NCC(OC)N1C
product: C=C=C=NCC(NC)OC
reaction energy: 21.1 kcal/mol
barrier: 72.2 kcal/mol